Isomers by computed energy, kcal/mol (gas phase, electronic energies; best shapes found; from a machine-learned potential, ±0.6 kcal/mol)

isomer,energy
F/C=C1/N=CC(F)=NN1,0.0
F/C=C1\N=NC2(F)CN12,26.8
FC1=NN2C(=NC1)C2F,31.2
FC1=NN=C2C(F)N2C1,35.8